Easiest reactions found, calculated (electronic energies, gas phase; products apart; closed-shell steps only; ±3 kJ/mol)

Reactant: C=NC(=S)C1CN1C
Product: CN1CC1C1=NCS1
Barrier: 96 kJ/mol
Reaction energy: -4 kJ/mol

Reactant: C=NC(=S)C1CN1C
Product: C=NC/C=C(\S)N=C
Barrier: 118 kJ/mol
Reaction energy: -25 kJ/mol

Reactant: C=NC(=S)C1CN1C
Product: C/N=C1/SC12CN2C
Barrier: 220 kJ/mol
Reaction energy: +74 kJ/mol

Reactant: C=NC(=S)C1CN1C
Product: C=NCC1C(=S)N1C
Barrier: 256 kJ/mol
Reaction energy: +24 kJ/mol

Reactant: C=NC(=S)C1CN1C
Product: C=N/C(S)=C1/CN1C
Barrier: 259 kJ/mol
Reaction energy: +71 kJ/mol

Reactant: C=NC(=S)C1CN1C
Product: CN1C=C1.CN=C=S
Barrier: 311 kJ/mol
Reaction energy: +212 kJ/mol

* * *

Reactant: CCNC(C)=C=NN
Product: CCN/C(C)=C/N=N
Barrier: 180 kJ/mol
Reaction energy: -78 kJ/mol

Reactant: CCNC(C)=C=NN
Product: C=C.CC(=N)/C=N\N
Barrier: 217 kJ/mol
Reaction energy: -8 kJ/mol

Reactant: CCNC(C)=C=NN
Product: C.C=NC(C)=C=NN
Barrier: 429 kJ/mol
Reaction energy: +77 kJ/mol

* * *

Reactant: O[C@@]1([C@@H](F)S)CCCO1
Product: O=C(CCCO)C(F)S
Barrier: 186 kJ/mol
Reaction energy: +32 kJ/mol

Reactant: O[C@@]1([C@@H](F)S)CCCO1
Product: F.OC1(C=S)CCCO1
Barrier: 215 kJ/mol
Reaction energy: +61 kJ/mol

Reactant: O[C@@]1([C@@H](F)S)CCCO1
Product: OCCC/C(O)=C(/F)S
Barrier: 289 kJ/mol
Reaction energy: +77 kJ/mol

Reactant: O[C@@]1([C@@H](F)S)CCCO1
Product: FC(S)C1=CCCO1.O
Barrier: 298 kJ/mol
Reaction energy: +95 kJ/mol

Reactant: O[C@@]1([C@@H](F)S)CCCO1
Product: F/C(S)=C1\CCCO1.O
Barrier: 303 kJ/mol
Reaction energy: +104 kJ/mol

Reactant: O[C@@]1([C@@H](F)S)CCCO1
Product: FCS.O=C1CCCO1
Barrier: 357 kJ/mol
Reaction energy: +24 kJ/mol

Reactant: O[C@@]1([C@@H](F)S)CCCO1
Product: OCC/C=C(\O)C(F)S
Barrier: 359 kJ/mol
Reaction energy: +81 kJ/mol

* * *

Reactant: CN(SS)[C@@]1(Cl)CB[C@]1(O)Cl
Product: CN(SS)C1=CBC1(O)Cl.Cl
Barrier: 106 kJ/mol
Reaction energy: -25 kJ/mol

Reactant: CN(SS)[C@@]1(Cl)CB[C@]1(O)Cl
Product: C[NH+](S[S-])C1(Cl)CBC1(O)Cl
Barrier: 135 kJ/mol
Reaction energy: +77 kJ/mol